Computed reactions, easiest found (gas phase, electronic energies; relative to separate molecules)

# ClOC1CO1.NC1OC=C1Cl

| product | barrier (kJ/mol) | reaction energy (kJ/mol) |
|---|---|---|
| N[C@@H]1O[C@H](O[C@H]2CO2)C1(Cl)Cl | 89 ± 9 | -287 ± 3 |